Calculated reaction energies (gas phase, no zero-point energy; closed-shell steps only; machine-learned potential, ±0.6 kcal/mol)

Start: CC(C)CC1CC=CN1
* CC(C)CC1=[NH+][CH-]CC1, ΔE = 30.6 kcal/mol
* CC(C)/C=C/CCC=N, ΔE = 9.4 kcal/mol
* CC(C)C[C@H]1C[C@H]1C=N, ΔE = 14.3 kcal/mol

* * *

Start: C/C=C/C(F)=N/N1NO1
* C/C=C/C(F)=N/N=[NH+]/[O-], ΔE = -46.4 kcal/mol

* * *

Start: CO[C@]1(C)CO[C@@H](C)C1(C)C
* C=C(COC(C)C(C)C)OC, ΔE = 16.2 kcal/mol